Addition, calculated barrier and reaction energy (gas phase, electronic energies; relative to separate molecules; closed-shell steps only; from a machine-learned potential)

(barrier, reaction energy; kcal/mol)
BC.ClCc1ccccc1>>BC[C@H]1C=C[C@H](CCl)C=C1  59.1 ± 0.7  +13.9 ± 0.8
CC(=O)CCl.F>>CC(O)(F)CCl  32.9 ± 0.4  -12.2 ± 0.4
C=C/C=C/OC.ClCCCl>>COC/C=C\CC(Cl)CCl  62.3 ± 0.7  -16.7 ± 0.7
C=C/C=C/OC.CN(C)CCl>>CO/C=C/[C@@H](C)[C@H](Cl)N(C)C  96.0 ± 0.8  -21.9 ± 0.8
Br.CC(=O)CCl>>CC(O)(Br)CCl  18.0 ± 0.4  -11.4 ± 0.5
C=CC=C.COCCCl>>C/C=C\CC(Cl)COC  54.6 ± 2.1  -22.0 ± 0.6